Calculated reactions, lowest barriers found (electronic energies, gas phase; reactants and products apart; closed-shell steps only)

**C/C=C(\C)C(=N)C(C)N**
→ CC=N.CCC(C)=C=N: barrier 2.86 ± 0.03 eV; reaction energy 1.30 ± 0.03 eV
→ CC[C@]1(C)N=C1[C@@H](C)N: barrier 3.12 ± 0.09 eV; reaction energy 0.89 ± 0.03 eV
→ CC[C@]1(C)N[C@H](C)C1=N: barrier 4.05 ± 0.03 eV; reaction energy 0.34 ± 0.03 eV

---

**CBOC(O)O.OC(O)(O)S**
→ CB(OC(O)O)SC(O)(O)O.[H][H]: barrier 1.15 ± 0.03 eV; reaction energy -0.48 ± 0.03 eV
→ CB(OC(O)O)OC(O)(O)S.[H][H]: barrier 1.15 ± 0.03 eV; reaction energy -0.81 ± 0.03 eV

---

**CC(C)([BH2-]C(N)=C=C=O)/C=[NH+]/S**
→ CC1(C)C(C#[O+])=C(N)[BH2-]C1NS: barrier 0.75 ± 0.04 eV; reaction energy -1.11 ± 0.04 eV

---

**COC(C)(P)C=O**
→ CO/C(C)=C/OP: barrier 2.10 ± 0.02 eV; reaction energy 0.06 ± 0.02 eV  ([1,3] shift of a group)
→ CO[C@]1(C)P[C@H]1O: barrier 2.12 ± 0.02 eV; reaction energy 0.32 ± 0.02 eV
→ CC(=P)C=O.CO: barrier 2.19 ± 0.02 eV; reaction energy 0.44 ± 0.02 eV  (loss of methanol)
→ C/C(P)=C/O.C=O: barrier 2.46 ± 0.02 eV; reaction energy 0.57 ± 0.02 eV  (loss of formaldehyde)
→ C=O.COC(C)=P: barrier 2.86 ± 0.02 eV; reaction energy 0.88 ± 0.02 eV  (loss of formaldehyde)
→ C=C(P)C=O.CO: barrier 2.88 ± 0.02 eV; reaction energy 0.60 ± 0.02 eV  (loss of methanol)
→ C.COC(=P)C=O: barrier 3.36 ± 0.09 eV; reaction energy 0.53 ± 0.02 eV  (loss of methane)
→ CC(P)=C=O.CO: barrier 3.50 ± 0.02 eV; reaction energy 0.48 ± 0.02 eV  (loss of methanol)

---

**CC(C)(/C=C/Br)C(=S)C(=O)O**
→ CC(C)(/C=C/Br)C1(S)OC1=O: barrier 1.50 ± 0.03 eV; reaction energy 1.02 ± 0.03 eV
→ CC1(C)[C@H]2[C@@H](Br)S[C@]21C(=O)O: barrier 1.90 ± 0.04 eV; reaction energy 0.08 ± 0.03 eV
→ CC1(C)C(=S)C(=O)OC1CBr: barrier 2.47 ± 0.03 eV; reaction energy -0.55 ± 0.03 eV
→ CC1(C)CC(Br)OC(=O)C1=S: barrier 2.54 ± 0.04 eV; reaction energy -0.27 ± 0.03 eV
→ CC(C)=CC(Br)OC(O)=C=S: barrier 2.60 ± 0.03 eV; reaction energy 1.79 ± 0.03 eV  ([3,3] sigmatropic shift)
→ CC(C)(C=S)/C=C/Br.O=C=O: barrier 3.12 ± 0.03 eV; reaction energy -0.36 ± 0.03 eV  (loss of carbon dioxide)

---

**C=C1NCNCN1CC**
→ CCN1CNCN=C1C: barrier 2.32 ± 0.03 eV; reaction energy -0.52 ± 0.03 eV  ([1,3] hydrogen shift)
→ C=NCN(CC)C(C)=N: barrier 2.54 ± 0.03 eV; reaction energy -0.03 ± 0.03 eV
→ C=NCN/C(C)=N/CC: barrier 2.59 ± 0.03 eV; reaction energy 0.04 ± 0.03 eV
→ C=NCNC(=C)NCC: barrier 2.63 ± 0.03 eV; reaction energy 0.53 ± 0.03 eV
→ C=NCN(CC)C(=C)N: barrier 2.64 ± 0.03 eV; reaction energy 0.50 ± 0.03 eV
→ C=C.C=C1NCNCN1: barrier 3.28 ± 0.03 eV; reaction energy 0.93 ± 0.03 eV  (loss of ethylene)